Calculated reactions (gas phase, no zero-point energy; ±0.7 kcal/mol)

# NBOC[BH2-][SH+]C1=COC1
* C=C(C=O)[SH+][BH2-]COBN, activation energy 28.9 kcal/mol  (ring opening)
* C=C1COB(N)OC[BH2-][SH+]1, activation energy 61.7 kcal/mol
* CBOBN.SC1=COC1, activation energy 68.7 kcal/mol